Isomers by computed energy, kcal/mol (gas phase, electronic energies; best shapes found)

CC(C)(F)SC=O < CC(F)(S)CC=O < C[C@@]1(F)C[C@@H](O)S1
0.0, 6.6 ± 0.5, 8.5 ± 0.5

C/C=C(\C)C(N)=S < C/C=C/C(=N)SC < CC=C=C(N)SC < C=[S+][C-](N)/C=C\C < C=C/[C-]=C(\[NH3+])SC
0.0, 11.0 ± 0.5, 33.5 ± 0.5, 50.7 ± 0.5, 84.2 ± 0.5

CNC1=NCCC(CN)C1 < CN[C@@]12C[C@@H](CCN1)CN2 < CN=C=NCCC(C)CN < C=N/C(=C\C(C)CN)NC
0.0, 6.0 ± 0.7, 22.3 ± 0.7, 29.8 ± 0.7

C=C(F)CNC(=O)F < NC/C(F)=C\C(=O)F < OC1(F)C=C(F)CN1
0.0, 9.0 ± 0.6, 12.3 ± 0.6

N=COCC=O < C1=NOCCO1 < C=CONC=O < C=CO/C=N\O < C=COCN=O < [C]1NOCCO1
0.0, 30.7 ± 0.4, 33.8 ± 0.4, 43.0 ± 0.4, 59.4 ± 0.4, 62.5 ± 0.4

CC[C@@H]1NC[C@](C)(F)[C@@H](C)S1 < CC/C=N/C[C@](C)(F)[C@@H](C)S < C=C[C@@](C)(F)CN[C@H](S)CC
0.0, 13.7 ± 0.8, 22.9 ± 0.8

N=C1C=CCN=C1C=O < [NH3+]C1=C=CC=N/C1=C/[O-] < C#C/C(N)=C(/C=O)N=C < NC1=C=CCN=C1C=O < NC1=C(C=O)NCC#C1
0.0, 32.5 ± 0.7, 35.6 ± 0.7, 41.9 ± 0.7, 56.8 ± 0.7

CC1OCC(=O)O1 < CC(=O)OCC=O < C=COCC(=O)O < C=COC(=O)CO < CC1OC=C(O)O1
0.0, 4.0 ± 0.3, 14.4 ± 0.3, 15.4 ± 0.3, 29.5 ± 0.3

C[C@H]1OC(Cl)=N[C@H]1Br < C[C@H]1OC(Br)=N[C@@H]1Cl < C[C@@H]1C=N[C@](Cl)(Br)O1 < CC(=O)C/N=C(\Cl)Br < CC(C=O)/N=C(/Cl)Br < C=C/C=N\C(O)(Cl)Br < C/C=C\N(Br)C(=O)Cl
0.0, 0.7 ± 0.6, 7.8 ± 0.6, 8.7 ± 0.6, 12.5 ± 0.6, 21.4 ± 0.6, 21.6 ± 0.6

CC[C@@](N)(C(=O)F)[C@@H](C)F < CCO/C(F)=C(/N)C(C)F < CCO/C(F)=C(/[NH3+])[C-](C)F
0.0, 29.8 ± 0.7, 96.5 ± 0.8